Calculated reaction energies (gas phase, no zero-point energy; reactants and products apart; ±3 kJ/mol)

CC(C)N(N)C(N)=O

| product | reaction energy (kJ/mol) |
|---|---|
| CC(C)[NH+](N)C(=N)[O-] | 113 |
| CC(C)N(N)C(=N)O | 79 |
| C=CC.N/N=C(/N)O | 142 |
| CC(C)N1NC1(N)O | 147 |
| CCCN(N)C(N)=O | 8 |

C=C(C=O)N(N)CC

| product | reaction energy (kJ/mol) |
|---|---|
| C/C(C=O)=N\N.C=C | 33 |
| C=C1C(O)NN1CC | 46 |
| NN1CCC/C1=C\O | -19 |

CN(C)C12N=S1O2.O=c1cc(O)so1

| product | reaction energy (kJ/mol) |
|---|---|
| CNC.O=c1cc(OC23N=S2O3)so1 | 72 |

C=C=NC(/C=C/C)CS

| product | reaction energy (kJ/mol) |
|---|---|
| CC(/C=C/CS)CC#N | -128 |
| C/C=C/C=C/S.CC#N | -54 |
| C=C/N=C\C=C\C.C=S | 79 |
| C=C=N/C=C\CC.C=S | 111 |
| C=C1NC(/C=C/C)CS1 | -98 |

BCSC=O.FNC1C=N1

| product | reaction energy (kJ/mol) |
|---|---|
| BCS[C]OC1N=C1N.F | -95 |

C=C1O[C@@H]1[C@](C)(O)NC

| product | reaction energy (kJ/mol) |
|---|---|
| C=C([O-])C1[NH+](C)C1(C)O | 57 |
| C=C1OC1C(C)=O.CN | 51 |
| C=C1OC1/C(C)=N\C.O | 55 |
| C=C(NC)C1OC1=C.O | 66 |
| C=C1O/C1=C(/C)NC.O | 103 |